Ring closure (ring of 4), calculated (gas phase, electronic energies; closed-shell steps only; from a machine-learned potential)

(barrier, reaction energy; eV)
C#C/C(C=N)=C(/C)N=N → C#CC1(C=N)NN=C1C: 1.73 ± 0.03, 0.35 ± 0.03
C/C=C\[N+](=O)[O-] → CC1C=[N+]([O-])O1: 2.22 ± 0.02, 0.76 ± 0.02
NC/C=C/c1ccc(Cl)cc1 → NC[C@H]1C=C2C=CC(Cl)=C[C@@H]21: 2.60 ± 0.03, 1.89 ± 0.03
ClC/C=C/c1ccccc1 → ClC[C@H]1C=C2C=CC=C[C@@H]21: 2.60 ± 0.03, 1.87 ± 0.03
C/C=C/C(=O)OO → CC1C=C(OO)O1: 2.74 ± 0.01, 1.94 ± 0.01
O/C(F)=C1\CSC(S)=C1F → O[C@]1(F)C2=C(F)[C@]1(S)SC2: 3.75 ± 0.03, 3.12 ± 0.03